Calculated reaction energies (electronic energies, gas phase; ±0.6 kcal/mol)

C=C/N=C\C(C)NC
  C[C@H]1C=N[C@@H](C)N1C   reaction energy -21.3 kcal/mol